Computed reactions, easiest found (gas phase, no zero-point energy; products apart)

reaction, reaction energy, barrier (kcal/mol)
C/C=N\[C@]1(F)N[C@H](O)[C@H]1O>>C/C=N\[C@@](N)(F)[C@H](O)C=O,-13.0 ± 0.7,44.1 ± 0.7
C/C=N\[C@]1(F)N[C@H](O)[C@H]1O>>C/C=N\[C@]1(F)N=C[C@H]1O.O,+17.9 ± 0.7,59.8 ± 0.7
C/C=N\[C@]1(F)N[C@H](O)[C@H]1O>>CC/N=C(\F)NC(O)C=O,-20.8 ± 0.7,62.4 ± 0.8
CC1(N)C=CN1>>C/C(N)=C\C=N,-22.4 ± 0.4,15.4 ± 0.4
CC1(N)C=CN1>>CC1([NH3+])C=C[N-]1,+45.9 ± 0.5,53.5 ± 0.5
C[C-]1[S+]2OC12C>>CC(=O)C(C)=S,-27.9 ± 0.5,24.2 ± 2.0
C[C-]1[S+]2OC12C>>C=C=C(C)OS,+22.3 ± 0.4,76.6 ± 0.4